Hydrogen shift, calculated (gas phase, electronic energies; closed-shell steps only)

(reaction energy; kJ/mol)
N#CN1NPC1Br → N#C[NH+]1N[P-]C1Br: 211 ± 2
N#CN1NPC1Br → N#CN1[NH2+]P[C-]1Br: 261 ± 2
CC1=C2C(C)CCN2CC1 → CC1=C2C(C)CC[NH+]2C[CH-]1: 203 ± 3
O=C1C=CCCN1 → [O-]C1=CCCC=[NH+]1: 168 ± 2
B1NB[C@H]2NC[C@H]2S1 → B1N[BH2-][S+]=C2CNC12: 164 ± 2
N=C1CO/C(=C\S)C1 → [NH-]C1=COC(C=[SH+])C1: 204 ± 9
FC1(C2COC2)CCCC1 → FC1([C-]2C[OH+]C2)CCCC1: 340 ± 3
CC1=C(N)NC(=N)N(C)C1 → CC1=C(N)[N-]C(=N)[NH+](C)C1: 100 ± 3
CCN1CC(C)C=N1 → CC[NH+]1CC(C)=C[N-]1: 152 ± 2
CS/C=C1\CC(=S)N1 → CS/C=C1\C=C([S-])[NH2+]1: 113 ± 2
O=C1C=CCCN1 → [O-]C1=CC=CC[NH2+]1: 146 ± 2